Calculated relative energies of isomers, kcal/mol (gas phase, no zero-point energy; best shapes found)

isomer,energy
CC(=O)CC(N)F,0.0
C[C@@H]1O[C@H]1[C@@H](N)F,27.0 ± 0.5
CO/C=C\C(N)F,28.3 ± 0.5
CC(/C=C/N)OF,93.5 ± 0.5

isomer,energy
CC1=C(/C=N/S)C(C)C1=O,0.0
CC1=C(/C=N\S)C(C)C1=O,2.1 ± 2.1
CC1=C([O-])C(C)/C1=C/[NH+]=S,4.4 ± 2.1
CC1=C(CN=S)C(C)C1=O,21.3 ± 2.1

isomer,energy
N=C1SCCC12CCO2,0.0
N#CC1(CCS)CCO1,9.6 ± 0.6
O=CCC1(CCS)C=N1,30.8 ± 0.6

isomer,energy
C/C=C/C(C)(N)C(=O)Cl,0.0
C=C[C@@H]1[C@](C)(N)[C@@]1(O)Cl,27.6 ± 0.6
C[C@@H](Cl)[C@@H]1C(=O)[C@]1(C)N,29.4 ± 0.6
C/C=[C-]/C(C)([NH3+])C(=O)Cl,64.9 ± 0.6

isomer,energy
C[C@H]1SC=N[C@@H]1O,0.0
C[C@@H]1C=N[C@@H](O)S1,4.2 ± 0.5
CC(C=N)SC=O,8.4 ± 0.5
C[C@H]1S[C@@H]1/N=C/O,10.2 ± 0.5
CC(S)/C=N\C=O,12.8 ± 0.5
CC(=S)C/N=C/O,13.1 ± 0.5

isomer,energy
C/C=N/[C@@H](C)[C@@](O)(F)/C=N/S,0.0
C=CN[C@@H](C)[C@@](O)(F)/C=N/S,4.3 ± 0.8
C=CN[C@@H](C)[C@]1(F)O[C@H]1NS,22.3 ± 0.8
C=C[N-][C@@H](C)[C@@](O)(F)CN=[SH+],49.1 ± 2.1

isomer,energy
CPNCC(C)CN,0.0
CP[C@@H](N)[C@@H](C)CN,6.4 ± 0.6
CP[NH2+]C[C-](C)CN,69.3 ± 0.6

isomer,energy
C/C=C1/C[C@@](C)(O)C[C@H]1S,0.0
CC1(C)C/C(=C\S)CCO1,4.4 ± 0.7
C=C/C(=C/S)CC(C)(C)O,11.7 ± 0.7

isomer,energy
C=C(CC)[C@@H](C)[C@@H](C)N,0.0
CC[C@@]1(C)N[C@H](C)[C@@H]1C,3.9 ± 0.6
C=C(CC)[C-](C)C(C)[NH3+],70.6 ± 0.6

isomer,energy
C/C([SiH3])=C(/F)C(C)CC=N,0.0
C=CCC(N)/C(F)=C(/C)[SiH3],4.8 ± 0.7
C=C([SiH3])[C@]1(F)[C@H](C)C[C@@H]1N,6.0 ± 0.7
C=CCC(N)/C(F)=C(\C)[SiH3],8.4 ± 0.7